Calculated relative energies of isomers, kcal/mol (gas phase, electronic energies; best shapes found; ±0.6 kcal/mol)

| isomer | energy |
|---|---|
| N#CC(F)[SiH2]N | 0.0 |
| N#CN[SiH2]CF | 6.1 |
| N=C1N[SiH2]C1F | 10.8 |
| F[SiH2]NC1=CN1 | 21.2 |
| N[C@]12N[Si@H]1[C@H]2F | 31.8 |
| [NH-]C1=C(F)[SiH2][NH2+]1 | 53.8 |

| isomer | energy |
|---|---|
| CC#Cc1cnc[nH]1 | 0.0 |
| CC#CC1=NCN=C1 | 17.1 |
| CC#CC1C=NC=N1 | 23.5 |
| C=C=C=C1CN=CN1 | 30.0 |
| C=C=C=C=C/N=C\N | 52.6 |

| isomer | energy |
|---|---|
| C[C@H]1[C@@H](N)NCN1C | 0.0 |
| CC(C=N)N(C)CN | 10.9 |
| C=N[C@H](N)[C@H](C)NC | 11.3 |

| isomer | energy |
|---|---|
| CC1(C)CCCCP1O | 0.0 |
| CC1(PO)CCCCC1 | 7.8 |
| C[C@H]1CC[C@](C)(PO)C1 | 10.9 |
| CC1(C)CCCCOP1 | 20.5 |
| C=CCCC(C)(C)PO | 29.2 |

| isomer | energy |
|---|---|
| C=C1O[C@@H]2CS[C@@H]2S1 | 0.0 |
| C#C[C@H]1SSC[C@H]1O | 11.7 |
| O[C@@H]1CS[C@H]1C=C=S | 12.9 |
| C#CSC(C=O)SC | 26.2 |
| C#CS[C@H]1SC[C@H]1O | 28.6 |

| isomer | energy |
|---|---|
| CN(C)C(=S)NCl | 0.0 |
| C/N=C(\NCl)SC | 9.4 |
| CN(C)/C(S)=N\Cl | 11.3 |
| C[NH+](C)/C([S-])=N/Cl | 14.2 |

| isomer | energy |
|---|---|
| CCN/C=N/C#N | 0.0 |
| N#C/N=C\CCN | 13.0 |
| N#C/N=C/CCN | 13.1 |
| N#CNC1CCN1 | 21.9 |
| N=C=NC1CCN1 | 26.5 |

| isomer | energy |
|---|---|
| C=C=C1C=C(C)OC1C | 0.0 |
| C=CC(C#CC)C(C)=O | 8.3 |
| C=C=C1[C@H](C(C)=O)[C@H]1C | 20.3 |
| C=C1[C@H]2[C@H](C)[C@@]12C(C)=O | 20.7 |

| isomer | energy |
|---|---|
| C=C(C)C(=O)C(C)F | 0.0 |
| C=C(C)C(=O)CCF | 0.2 |
| C=C(C)[C@]1(O)C[C@@H]1F | 25.2 |
| CC1(C)O[C@]12C[C@@H]2F | 39.9 |

| isomer | energy |
|---|---|
| C=C1OC2CCN1C2 | 0.0 |
| C=C=NCC(O)C=C | 20.8 |
| C#CN1CCC(O)C1 | 23.8 |
| C#CN(C)CCC=O | 31.9 |
| C#CN(CC)CC=O | 32.9 |
| C=[C-][N+]1=CC(O)CC1 | 46.4 |